Addition, calculated barrier (electronic energies, gas phase; relative to separate molecules; closed-shell steps only; machine-learned potential)

barrier in kcal/mol
- CBC.COC(=O)/C=C/C#N → COC(=O)C(CC#N)B(C)C: 7.7 ± 0.8
- BO.C[Si](C)(C)/C=C/C#N → C[Si](C)(C)/C=C/C=N/BO: 21.4 ± 0.7
- C#[N+][O-].CS/C=C\C#N → C[S+](/C=C\C#N)/C=N\[O-]: 23.4 ± 0.6
- CC(=O)O.N#C/C=C/O → CC(=O)OC(O)CC#N: 29.0 ± 0.7
- Br.N#C/C=C\CC#N → N#CCC(Br)C=C=N: 38.8 ± 0.6
- N.N#C/C=C\C(F)(F)F → N#CCC(N)C(F)(F)F: 39.8 ± 0.6
- Cc1cccnn1.SC1=C(Br)OC1 → C[C@@]1([C@]2(Br)OCC2=S)CC=CN=N1: 42.7 ± 0.9
- Cl.N#C/C=C\[SiH3] → N#CCC([SiH3])Cl: 43.4 ± 0.4
- N#C/C=C/C1CCC1.P → N#CCC(P)C1CCC1: 45.3 ± 0.6
- CC(=O)C/C=C/C#N.[SiH4] → CC(=O)CCC=C=N[SiH3]: 47.4 ± 0.6
- C#CC(C)[SiH3].CC1(S)NN1 → C=C(SC1(C)NN1)C(C)[SiH3]: 48.0 ± 0.7
- N#C/C=C/C1CCC1.[SiH4] → [SiH3]N=C=CCC1CCC1: 48.9 ± 0.6
- C=CC(=C)OC.CC/C=C/C#N → C=C=C(CC(=N)/C=C/CC)OC: 51.5 ± 0.8
- CCO.N#C/C=C/CC#N → CCOC(=N)/C=C/CC#N: 51.5 ± 0.7
- N#C/C=C\Br.NO → N=C=CC(Br)ON: 53.9 ± 0.5
- C/C=C/C#N.c1c[nH]cn1 → C/C=C/C(=N)n1ccnc1: 59.3 ± 0.7
- C=CC/C=C/C#N.O → N#C/C=C/CCCO: 59.4 ± 0.6
- C=CC#N.c1ccoc1 → C=C=C=NC1C=COC1: 60.5 ± 0.7
- CBC.COC(=O)/C=C/C#N → C/[O+]=C(O)/C(=C/C#N)[BH-](C)C: 70.0 ± 0.8
- CC(C)C.S=C1N=CCN1 → CC(C)(C)C1CNC(=S)N1: 72.1 ± 0.7
- N#C/C=C/C1CC1.O=CO → N=C=CC(C(=O)O)C1CC1: 74.0 ± 0.7
- CCO.N#C/C=C/CF → C[C@@H](O)[C@H](CF)CC#N: 77.5 ± 0.6
- C=CN(C)C.N#C/C=C/OC(F)(F)F → C=C[N+]([CH2-])(C)C(C=C=N)OC(F)(F)F: 78.9 ± 1.0
- N#C/C=C/C1CC1.NO → N#CC(CC1CC1)NO: 84.3 ± 0.6
- CP(C)C.N#C/C=C\F → CP(C)CC(F)C=C=N: 84.5 ± 0.7